FCc1ccco1 with 12 partners: lowest computed barriers found (electronic energies, gas phase; relative to separate molecules; from a machine-learned potential, ±0.8 kcal/mol)

- hydrogen cyanide → FC[C@]12C=C[C@H](C=N1)O2 (barrier 33.0 kcal/mol, reaction energy 13.7 kcal/mol)
- pyrrole → FC[C@]12OC=C[C@H]1[C@@H]1C=C[C@H]2N1 (barrier 32.5 kcal/mol, reaction energy 8.7 kcal/mol)
- phosphoric acid → O=P(O)(O)O[C@H]1C=CO[C@@H]1CF (barrier 32.6 kcal/mol, reaction energy 3.3 kcal/mol)
- aniline → NC1=CC=C[C@H]2[C@H]3C=C[C@](CF)(O3)[C@@H]12 (barrier 40.5 kcal/mol, reaction energy 15.6 kcal/mol)
- phosphine → FCC1(P)C=CCO1 (barrier 42.8 kcal/mol, reaction energy -3.0 kcal/mol)
- N,N-dimethylvinylamine → C[C@H]([C@@H]1C=CO/C1=C/F)N(C)C (barrier 43.6 kcal/mol, reaction energy 0.2 kcal/mol)
- acetic acid → CC(=O)OC1(CF)CC=CO1 (barrier 37.7 kcal/mol, reaction energy 0.2 kcal/mol)
- dimethylborane → CB(C)C1C=C(CF)OC1 (barrier 14.6 kcal/mol, reaction energy -14.7 kcal/mol)
- hydroxyborane → OB[C@H]1C=C[C@H](CF)O1 (barrier 34.5 kcal/mol, reaction energy -13.8 kcal/mol)
- nitric acid → O=[N+]([O-])OC1(CF)CC=CO1 (barrier 29.9 kcal/mol, reaction energy -0.6 kcal/mol)
- hydrogen bromide → FCC1(Br)C=CCO1 (barrier 20.6 kcal/mol, reaction energy -2.6 kcal/mol)
- isoprene → C=C(C)[C@H]1C[C@@H]2C=C[C@@]1(CF)O2 (barrier 24.1 kcal/mol, reaction energy -9.7 kcal/mol)